Easiest reactions found, calculated (gas phase, electronic energies; products apart; machine-learned potential, ±0.03 eV)

Reactions of CC=C=C(CC)CN[SiH3]

| product | reaction energy (eV) | barrier (eV) | kind |
|---|---|---|---|
| C/C=C/C1(CC)CN[SiH2]1 | -0.68 | 2.23 |  |
| C=N[SiH3].CCC#CCC | 1.10 | 2.24 |  |
| C=C.CCC#CCN[SiH3] | 1.26 | 2.55 | loss of ethylene |
| CCC1=C(CC)N([SiH3])C1 | -0.14 | 3.58 |  |

* * *

Reactions of C[C@H](O)C[C@]1(O)O[C@@H]1N

| product | reaction energy (eV) | barrier (eV) | kind |
|---|---|---|---|
| CC(O)CC(O)(O)C=N | -0.55 | 0.93 |  |
| C[C@H](O)CC(=O)[C@@H](N)O | -0.82 | 1.54 |  |
| CC(O)CC(=O)O.[CH]N | 1.14 | 1.57 | retro-[2+1] cycloaddition |
| C[C@H](O)CC(=O)[C@H](N)O | -0.71 | 1.60 |  |
| C/C=C/[C@]1(O)O[C@@H]1N.O | 0.67 | 3.04 | loss of water |

* * *

Reactions of O=C=C1N[C@H]2O[C@@H]12

| product | reaction energy (eV) | barrier (eV) | kind |
|---|---|---|---|
| N=C=CC=O.[C-]#[O+] | -2.03 | 1.17 | loss of carbon monoxide |
| O=C=C1N=CC1O | -0.82 | 2.60 |  |

* * *

Reactions of C[C@H]1NC[C@@H](S)N[C@]1(C)F

| product | reaction energy (eV) | barrier (eV) | kind |
|---|---|---|---|
| CC1=N[C@H](S)CN[C@@H]1C.F | 0.63 | 1.78 | loss of hydrogen fluoride |
| CC1=C(C)NC(S)CN1.F | 0.59 | 1.86 | loss of hydrogen fluoride |
| C[C@H]1[NH2+]C[C-](S)N[C@]1(C)F | 2.76 | 3.14 | hydrogen shift |
| C[C@H]1N[CH-][C@@H](S)[NH2+][C@]1(C)F | 3.48 | 3.62 | hydrogen shift |
| C=C(F)[C@@H](C)NC[C@H](N)S | 1.13 | 3.63 |  |
| C[C-]1NC[C@@H](S)[NH2+][C@]1(C)F | 3.62 | 3.75 | hydrogen shift |